Calculated reaction path (electronic energies, gas phase; ±3 kJ/mol)

C=C(ON)/C(=C\O)N(C)CO → C/C(ON)=C(\C=O)N(C)CO ([1,5] hydrogen shift)

23
reactant, positions in Å
C 0.73 -1.78 -1.99
C 0.37 -1.36 -0.77
O -0.27 -2.26 0.05
N 0.16 -2.10 1.42
C 0.50 0.01 -0.27
C 1.65 0.70 -0.39
O 2.82 0.20 -0.88
N -0.64 0.52 0.42
C -1.82 0.67 -0.42
C -0.43 1.58 1.33
O -0.17 2.82 0.66
H 1.06 -1.06 -2.73
H 0.65 -2.82 -2.26
H 0.06 -3.05 1.77
H -0.57 -1.55 1.84
H 1.75 1.72 -0.06
H 2.67 -0.72 -1.13
H -2.01 -0.26 -0.94
H -1.72 1.48 -1.15
H -2.68 0.88 0.22
H -1.33 1.69 1.94
H 0.42 1.32 1.97
H -0.35 3.54 1.27

23
transition state, 89 kJ/mol above the reactant
C 1.26 -1.90 -1.74
C 0.46 -1.41 -0.69
O -0.04 -2.35 0.13
N -0.20 -1.94 1.51
C 0.36 -0.03 -0.44
C 1.45 0.75 -0.84
O 2.43 0.33 -1.56
N -0.71 0.51 0.35
C -1.77 1.11 -0.46
C -0.36 1.28 1.50
O 0.10 2.59 1.14
H 1.01 -1.52 -2.73
H 1.50 -2.95 -1.70
H -0.45 -2.83 1.93
H -1.03 -1.36 1.50
H 1.53 1.75 -0.43
H 2.18 -0.89 -1.64
H -2.11 0.38 -1.19
H -1.44 2.01 -0.99
H -2.60 1.38 0.19
H -1.25 1.38 2.13
H 0.42 0.74 2.04
H 0.11 3.13 1.92

23
product, -25 kJ/mol relative to the reactant
C 1.51 -1.91 -1.60
C 0.60 -1.30 -0.58
O 0.02 -2.29 0.13
N -0.37 -1.95 1.49
C 0.37 0.03 -0.43
C 1.13 1.02 -1.21
O 2.12 0.79 -1.89
N -0.70 0.51 0.40
C -1.78 1.14 -0.34
C -0.29 1.24 1.56
O 0.29 2.51 1.22
H 1.48 -1.37 -2.54
H 1.21 -2.95 -1.74
H -0.72 -2.85 1.79
H -1.16 -1.33 1.37
H 0.74 2.04 -1.13
H 2.54 -1.89 -1.24
H -2.14 0.44 -1.10
H -1.50 2.08 -0.83
H -2.60 1.36 0.34
H -1.17 1.41 2.18
H 0.43 0.63 2.11
H 0.85 2.79 1.93

Bond lengths, start to saddle to product (Å; atoms in order): O7-H17 0.97, 1.25, 2.79; C1-H17 2.37, 1.38, 1.09